Lowest calculated barriers found (gas phase, no zero-point energy; from a machine-learned potential, ±1.2 kcal/mol)

**O=C=C(CB(O)O)c1ccc(C(F)(F)F)cc1**

| product | barrier (kcal/mol) | reaction energy (kcal/mol) | kind |
|---|---|---|---|
| O=C1OB(O)CC1c1ccc(C(F)(F)F)cc1 | 51.8 | -21.0 |  |